Easiest reactions found, calculated (electronic energies, gas phase; relative to separate molecules; products apart, ions in contact; closed-shell steps only; machine-learned potential)

reactant: C1=NCCO1.N[C@@H]1N[C@H]1CO
product: N[C@@H]1N[C@H]1CO[C@@H]1NCCO1
reaction energy: -32 ± 3 kJ/mol
barrier: 150 ± 3 kJ/mol

reactant: C=C(C)CSS.NOC1=COC1
product: C=C(CSS)C[C@@H]1OC[C@H]1ON
reaction energy: -145 ± 4 kJ/mol
barrier: 131 ± 4 kJ/mol

reactant: CSCN=S.S=NC1CN1
product: CSCN([S-])/[S+]=N\C1CN1
reaction energy: -105 ± 9 kJ/mol
barrier: -5 ± 9 kJ/mol

reactant: C=C(N)CC(F)C(=C)NCO
product: C=C(N)CC(F)C(C)=N.C=O
reaction energy: 60 ± 3 kJ/mol
barrier: 147 ± 3 kJ/mol

reactant: C=C(N)CC(F)C(=C)NCO
product: C=C1[C@@H](F)C[C@@](C)(N)N1CO
reaction energy: -70 ± 3 kJ/mol
barrier: 196 ± 3 kJ/mol

reactant: C=C(N)CC(F)C(=C)NCO
product: C=C(N)CC(F)C(=C)N.C=O
reaction energy: 73 ± 3 kJ/mol
barrier: 212 ± 3 kJ/mol

reactant: C=C(N)CC(F)C(=C)NCO
product: C=NC(=C)C(F)CC(=C)N.O
reaction energy: 60 ± 3 kJ/mol
barrier: 251 ± 3 kJ/mol

reactant: C=C(N)CC(F)C(=C)NCO
product: C=C(N)CC(F)/C(C)=N\CO
reaction energy: 1 ± 3 kJ/mol
barrier: 272 ± 3 kJ/mol

reactant: C=C(N)CC(F)C(=C)NCO
product: C=C(N)C[C@@H](F)[C@H]1COCN1
reaction energy: -12 ± 3 kJ/mol
barrier: 364 ± 3 kJ/mol

reactant: CC[C@@H]1OC=C(O)[C@@]1(C)N
product: CCc1occ(O)c1C.N
reaction energy: -3 ± 3 kJ/mol
barrier: 292 ± 3 kJ/mol

reactant: CC[C@@H]1OC=C(O)[C@@]1(C)N
product: C/C=C/[C@](C)(N)[C@H](O)C=O
reaction energy: 6 ± 3 kJ/mol
barrier: 296 ± 3 kJ/mol

reactant: CC[C@@H]1OC=C(O)[C@@]1(C)N
product: CC[C@@H]1OCC(=O)[C@@]1(C)N
reaction energy: -46 ± 3 kJ/mol
barrier: 300 ± 3 kJ/mol

reactant: CC[C@@H]1OC=C(O)[C@@]1(C)N
product: CC[C@@H]1OC[C@@]2(O)N[C@@]12C
reaction energy: 30 ± 3 kJ/mol
barrier: 337 ± 3 kJ/mol

reactant: CC[C@@H]1OC=C(O)[C@@]1(C)N
product: CCCO/C=C(/O)C(C)=N
reaction energy: 33 ± 3 kJ/mol
barrier: 417 ± 3 kJ/mol

reactant: C=C/C(=C/N=C\N)C1=NCC1
product: C=CC(/C=N\C=N)C1=NCC1
reaction energy: 54 ± 3 kJ/mol
barrier: 164 ± 3 kJ/mol

reactant: C[C@@]1(Cl)OC(=S)C[C@H]1Cl
product: C=C1OC(=S)CC1Cl.Cl
reaction energy: 90 ± 3 kJ/mol
barrier: 188 ± 3 kJ/mol

reactant: C[C@@]1(Cl)OC(=S)C[C@H]1Cl
product: CC1=C(Cl)CC(=S)O1.Cl
reaction energy: 78 ± 3 kJ/mol
barrier: 202 ± 3 kJ/mol

reactant: C[C@@]1(Cl)OC(=S)C[C@H]1Cl
product: CC1(Cl)C=CC(=S)O1.Cl
reaction energy: 60 ± 3 kJ/mol
barrier: 245 ± 3 kJ/mol

reactant: C[C@@]1(Cl)OC(=S)C[C@H]1Cl
product: C=C(Cl)C(Cl)CC(=O)S
reaction energy: 43 ± 3 kJ/mol
barrier: 258 ± 3 kJ/mol

reactant: C[C@@]1(Cl)OC(=S)C[C@H]1Cl
product: C[C@@]1(Cl)OC(S)=C[C@H]1Cl
reaction energy: 47 ± 3 kJ/mol
barrier: 266 ± 3 kJ/mol

reactant: C[C@@]1(Cl)OC(=S)C[C@H]1Cl
product: C=C(Cl)C(Cl)CC(O)=S
reaction energy: 52 ± 3 kJ/mol
barrier: 291 ± 3 kJ/mol

reactant: C=C=C/C(NC)=C(\N)Cl
product: C=C/C=C(/NC)C(=N)Cl
reaction energy: -90 ± 3 kJ/mol
barrier: 100 ± 3 kJ/mol

reactant: C=C=C/C(NC)=C(\N)Cl
product: C=C=CC(=C=[NH2+])NC.[Cl-]
reaction energy: 106 ± 3 kJ/mol
barrier: 137 ± 3 kJ/mol

reactant: CN(/C=C/S)SS
product: CN1C(CS)S1=S
reaction energy: 56 ± 2 kJ/mol
barrier: 124 ± 2 kJ/mol

reactant: CN(/C=C/S)SS
product: C[NH+](/C=C/S)S[S-]
reaction energy: 87 ± 9 kJ/mol
barrier: 150 ± 2 kJ/mol

reactant: CN(/C=C/S)SS
product: CN(CC=S)SS
reaction energy: 11 ± 2 kJ/mol
barrier: 250 ± 2 kJ/mol

reactant: C=C1COCC1(F)SC
product: C=S.CC1=C(F)COC1
reaction energy: 108 ± 3 kJ/mol
barrier: 185 ± 3 kJ/mol

reactant: C=C1COCC1(F)SC
product: C=[S+][C-]1COCC1=C.F
reaction energy: 171 ± 3 kJ/mol
barrier: 219 ± 3 kJ/mol

reactant: C=C1COCC1(F)SC
product: CSC1=C(CF)COC1
reaction energy: -5 ± 3 kJ/mol
barrier: 241 ± 3 kJ/mol

reactant: C=C1COCC1(F)SC
product: CS[C@@]12COC[C@]1(F)C2
reaction energy: 26 ± 3 kJ/mol
barrier: 261 ± 9 kJ/mol

reactant: C=C1COCC1(F)SC
product: C=C(C)C(F)(C=O)SC
reaction energy: -11 ± 3 kJ/mol
barrier: 310 ± 9 kJ/mol

reactant: CCC#CC(O)OC
product: CCC#CC=O.CO
reaction energy: 52 ± 1 kJ/mol
barrier: 194 ± 1 kJ/mol

reactant: CCC#CC(O)OC
product: C=O.CCC=C=CO
reaction energy: 65 ± 1 kJ/mol
barrier: 208 ± 1 kJ/mol

reactant: CCC#CC(O)OC
product: C#CCC.COC=O
reaction energy: -5 ± 1 kJ/mol
barrier: 269 ± 1 kJ/mol

reactant: CCC#CC(O)OC
product: CC=C=C=COC.O
reaction energy: 98 ± 1 kJ/mol
barrier: 304 ± 1 kJ/mol

reactant: CCC#CC(O)OC
product: CC/C=C1/OC1OC
reaction energy: 31 ± 1 kJ/mol
barrier: 312 ± 1 kJ/mol

reactant: C=C=C(C)/C=C1/CC(C)CS1
product: C=C1C(C)=C1[C@@H]1C[C@H](C)CS1
reaction energy: 94 ± 3 kJ/mol
barrier: 316 ± 3 kJ/mol

reactant: C=C=C(C)/C=C1/CC(C)CS1
product: C=C1C/C1=C\[C@@H]1C[C@@H](C)CS1
reaction energy: 86 ± 3 kJ/mol
barrier: 340 ± 9 kJ/mol

reactant: C=C=C(C)/C=C1/CC(C)CS1
product: C=C=C(C)/C=C(/C)S/C=C/C
reaction energy: 94 ± 3 kJ/mol
barrier: 359 ± 9 kJ/mol